Computed reactions, easiest found (electronic energies, gas phase; products apart; closed-shell steps only; machine-learned potential)

reaction, barrier, reaction energy (kcal/mol)
C=CC(Br)CCCCO>>C/C=C/Br.C=CCCO,61.9 ± 0.6,24.5 ± 0.6
C=CC(Br)CCCCO>>C=CCCC(Br)C=C.O,71.9 ± 0.6,11.6 ± 0.6
C=CC(Br)CCCCO>>C[C@@H]1[C@@H](CCO)C[C@H]1Br,93.2 ± 0.6,-0.6 ± 0.6
C=CC(Br)CCCCO>>C=CC(Br)CCC.C=O,93.4 ± 0.6,18.2 ± 0.6
C=CC(Br)CCCCO>>C=C[C@@H](Br)CC[C@H](C)O,100.8 ± 0.6,-3.7 ± 0.6
CC#CCCC(Br)C1CC1>>Br.CC#CC/C=C/C1CC1,48.4 ± 0.7,23.8 ± 0.8
CC#CCCC(Br)C1CC1>>C=CCC(Br)CCC#CC,68.8 ± 2.1,-4.7 ± 0.7